[1,3] hydrogen shift, calculated reaction energy and barrier (gas phase, no zero-point energy; closed-shell steps only; machine-learned potential)

reaction energy, barrier in kcal/mol
S/C=C\c1ccccc1 → S=CCc1ccccc1: 1.3 ± 0.6, 62.8 ± 0.6
CC1=CBCSN1C(N)=O → CC1=CBCSN1C(=N)O: 17.6 ± 0.7, 47.9 ± 0.7
CP/C(OP)=C(/C)NS → CPC(O[PH-])/C(C)=[NH+]/S: 44.9 ± 2.1, 52.3 ± 2.1
C/C(CN(C)C)=N/O → CC(CN(C)C)N=O: 17.4 ± 0.6, 81.2 ± 0.6
C/N=C/[C@H](O)[C@@H](C)N → CN/C=C(/O)C(C)N: 6.0 ± 0.6, 74.0 ± 0.6
C/N=C(/S)C(C)CN → CNC(=S)C(C)CN: -18.9 ± 0.6, 23.8 ± 0.6
CP/C(OP)=C(/C)NS → CPC(OP)/C(C)=N/S: -2.3 ± 0.6, 57.4 ± 0.6
C=C=C(O)N([SiH3])CC → C=C=C([O-])[NH+]([SiH3])CC: 22.8 ± 0.6, 39.8 ± 0.6
CCNC(=O)N=C(C)C → CC/N=C(/O)N=C(C)C: 15.9 ± 0.6, 49.9 ± 0.6
CS(=O)(=O)/C=C\S → CS(=O)(=O)CC=S: -0.8 ± 0.5, 52.7 ± 0.5
CO[C@H](C)[C@H](C=O)ON → COC(C)/C(=C\O)ON: 4.2 ± 0.6, 74.5 ± 0.6
C=C=C(O)N([SiH3])CC → C=CC(=O)N([SiH3])CC: -39.7 ± 0.6, 29.4 ± 0.6
C=C(S)NC(C)(C)/C=C\S → C/C(S)=N/C(C)(C)/C=C\S: -8.4 ± 0.7, 58.8 ± 0.7
C=C(C)[C@H](Cl)C(=N)[C@@H](C)O → C=C(C)C(Cl)/C(N)=C(/C)O: 3.5 ± 0.7, 70.8 ± 0.7
C=C(N)C(O)(C=O)C(C)(C)C → CC(=N)C(O)(C=O)C(C)(C)C: -6.2 ± 0.8, 63.8 ± 0.8